Computed reactions, easiest found (gas phase, electronic energies; reactants and products apart; closed-shell steps only; from a machine-learned potential)

Start: C#CN(C)CCC=C

| product | reaction energy (eV) | barrier (eV) | kind |
|---|---|---|---|
| C=CC1C[C]N(C)C1 | -0.44 ± 0.02 | 1.95 ± 0.03 |  |
| C=C=NC.C=CC=C | 0.03 ± 0.03 | 2.04 ± 0.03 | loss of butadiene |
| CN1[C]CC=CCC1 | -0.23 ± 0.02 | 2.73 ± 0.03 |  |
| C=C1CCN(C)C1=C | -1.85 ± 0.02 | 3.15 ± 0.03 |  |

* * *

Start: C[C@@]12C[C@@H]1C=NC2=O

| product | reaction energy (eV) | barrier (eV) | kind |
|---|---|---|---|
| C=C(C)/C=C\N=C=O | -0.13 ± 0.02 | 2.09 ± 0.09 |  |
| Cc1ccc[nH]c1=O | -1.48 ± 0.02 | 3.42 ± 0.03 |  |
| C[C@@]12C[C@@H]1[C]NC2=O | 1.22 ± 0.02 | 3.46 ± 0.02 | [1,2] hydrogen shift |
| CC1=CC1CN=C=O | 1.28 ± 0.02 | 3.83 ± 0.03 |  |

* * *

Start: S=COC1=C(C=S)C=C(Br)C1

| product | reaction energy (eV) | barrier (eV) | kind |
|---|---|---|---|
| [S-]C1OC2=C(C=[S+]1)C=C(Br)C2 | 0.39 ± 0.04 | 0.50 ± 0.04 | ring closure (ring of 6) |
| S=COC1C=C(Br)C=C1C=S | 0.19 ± 0.03 | 1.47 ± 0.03 | [1,5] hydrogen shift |
| S=COC1=CC(Br)C=C1C=S | 0.13 ± 0.03 | 1.63 ± 0.03 | [1,5] hydrogen shift |
| C=S.O=C1CC(Br)=CC1=C=S | 0.73 ± 0.03 | 1.85 ± 0.04 |  |

* * *

Start: CCC1(O)CCCC1

| product | reaction energy (eV) | barrier (eV) | kind |
|---|---|---|---|
| CCC1=CCCC1.O | 0.52 ± 0.01 | 2.83 ± 0.01 | loss of water |
| CC=C1CCCC1.O | 0.58 ± 0.01 | 2.94 ± 0.01 | loss of water |
| CCCCC(=O)CC | 0.05 ± 0.01 | 3.53 ± 0.01 |  |
| CC.O=C1CCCC1 | 0.37 ± 0.01 | 3.89 ± 0.01 | loss of ethane |
| CC[C@@]12CC[C@@H]1C2.O | 1.80 ± 0.01 | 4.32 ± 0.01 | loss of water |
| CCC/C=C(\O)CC | 0.52 ± 0.01 | 5.02 ± 0.01 |  |

* * *

Start: C=C=C/C=C/O.CCN1CN1

| product | reaction energy (eV) | barrier (eV) | kind |
|---|---|---|---|
| C=C/C=C\[C@@H](O)[C@@H]1NN1CC | -1.66 ± 0.03 | 2.07 ± 0.03 | addition |

* * *

Start: C[C@@H]1CCN[C@@H](Cl)[C@@]1(S)N=O

| product | reaction energy (eV) | barrier (eV) | kind |
|---|---|---|---|
| C[C@@H]1CCN=C[C@@]1(S)N=O.Cl | 0.69 ± 0.03 | 1.12 ± 0.03 | loss of hydrogen chloride |
| CC(CC/[NH+]=C\Cl)/C([S-])=N/O | 0.39 ± 0.03 | 1.13 ± 0.04 |  |
| C=CCCNC(Cl)/C(S)=N/O | 0.18 ± 0.03 | 2.09 ± 0.03 |  |
| C[C@@H]1CC[NH+]=C(Cl)[C@@]1(S)N[O-] | 1.50 ± 0.09 | 3.07 ± 0.03 | [1,3] hydrogen shift |

* * *

Start: CC1=CNC1.N=C(CP)ON

| product | reaction energy (eV) | barrier (eV) | kind |
|---|---|---|---|
| C[C@@]1([C@@](N)(CP)ON)C=NC1 | -0.91 ± 0.03 | 1.32 ± 0.03 | addition |
| C[C@@H]1CN[C@H]1N/C(=C\P)ON | -0.78 ± 0.03 | 1.39 ± 0.03 | addition |
| CC1=CN(C(=N)CP)C1.NO | -0.11 ± 0.03 | 1.55 ± 0.03 |  |
| C[C@@H]1CN[C@H]1PCC(=N)ON | -1.35 ± 0.03 | 1.57 ± 0.03 | addition |
| CC1=CN[C@@H]1[C@](N)(CP)ON | -0.60 ± 0.03 | 1.90 ± 0.03 | addition |
| C[C@@]1(N[C@@H](CP)ON)C=NC1 | -0.50 ± 0.03 | 1.98 ± 0.04 | addition |

* * *

Start: CC/C=C/C(C)(O)OC

| product | reaction energy (eV) | barrier (eV) | kind |
|---|---|---|---|
| CC/C=C/C(C)=O.CO | 0.35 ± 0.02 | 1.89 ± 0.02 | loss of methanol |
| C=C(/C=C/CC)OC.O | 0.61 ± 0.02 | 2.78 ± 0.02 | loss of water |
| C=CCC.COC(C)=O | -0.08 ± 0.02 | 3.29 ± 0.02 |  |
| C.CC/C=C/C(=O)OC | -0.32 ± 0.02 | 3.36 ± 0.02 | loss of methane |